Calculated reaction energies (gas phase, electronic energies; reactants and products apart; closed-shell steps only; machine-learned potential)

reaction, reaction energy (kJ/mol)
C#CCOP(=O)(OC)OC >> C=C=COP(=O)(OC)OC  -2 ± 3
C#CCOP(=O)(OC)OC >> C#CC1OP1(O)(OC)OC  +182 ± 3
C#CCOP(=O)(OC)OC >> C#CC=O.CO[PH](=O)OC  +171 ± 3
C#CCOP(=O)(OC)OC >> CO[PH]1(OC)OC=C=CO1  +284 ± 3
C#CCOP(=O)(OC)OC >> C#CCO[PH](=O)OC.C=O  +187 ± 3
O=C1CNSC1O >> O=CC(=O)C[NH2+][S-]  +79 ± 2
O=C1CNSC1O >> O=CC(=O)CNS  +47 ± 2
O=C1CNSC1O >> [O-]C1=CN[SH+]C1O  +217 ± 2
O=C1CNSC1O >> OC1=CNSC1O  +33 ± 2
O=C1CNSC1O >> O[C@@H]1SN2C[C@@]12O  +133 ± 2
O=C1CNSC1O >> O[C-]1[S+]2NCC12O  +276 ± 2
CCC(C)(O)CC(=O)CBr >> C=C(O)CBr.CCC(C)=O  +88 ± 3
CCC(C)(O)CC(=O)CBr >> C=C(O)CBr.C=C(O)CC  +137 ± 3
CCC(C)(O)CC(=O)CBr >> CCC(C)(O)C/C(O)=C\Br  +50 ± 3
CCC(C)(O)CC(=O)CBr >> C=C(CC)CC(=O)CBr.O  +76 ± 3
CCC(C)(O)CC(=O)CBr >> CCC(C)(O)/C=C(/O)CBr  +57 ± 3
CCC(C)(O)CC(=O)CBr >> CC.CC(=O)CC(=O)CBr  +52 ± 3
CCC(C)(O)CC(=O)CBr >> C.CCC(=O)CC(=O)CBr  +41 ± 3
CCC(C)(O)CC(=O)CBr >> CCC(C)(C)O.O=C=CBr  +150 ± 3
CCOC1(C)CCCC1 >> CC1=CCCC1.CCO  +62 ± 2
CCOC1(C)CCCC1 >> C=C(CCCC)OCC  +47 ± 2
CCOC1(C)CCCC1 >> CCO[C@@H]1CCC[C@@H]1C  +4 ± 2
C=P.OCCc1ccc[nH]1 >> CPC1C=CN=C1CCO  -81 ± 3
C=P.OCCc1ccc[nH]1 >> C=P[C@@H]1C=C[C@@H](CCO)N1  +19 ± 3
C=P.OCCc1ccc[nH]1 >> CPn1cccc1CCO  -135 ± 3
CN=[N+]=[N-].c1ccc(Cc2ccc[nH]2)cc1 >> CN(/N=N\Cc1ccccc1)c1ccc[nH]1  +27 ± 5
C[SiH2]NOC1(CS)C=C(Br)C1 >> C=C(Br)/C=C(\CS)ON[SiH2]C  -33 ± 3
C[SiH2]NOC1(CS)C=C(Br)C1 >> C[Si@@H](N)O[C@]1(CS)C=C(Br)C1  -340 ± 3
C[SiH2]NOC1(CS)C=C(Br)C1 >> CN[SiH2]OC1(CS)C=C(Br)C1  -251 ± 3
C[SiH2]NOC1(CS)C=C(Br)C1 >> C[SiH2]N=O.SCC1=CC(Br)C1  +155 ± 9
Brc1ccc[nH]1.c1ccoc1 >> Br[C@@]12C=C[C@@H](N1)[C@H]1OC=C[C@H]12  +22 ± 3
Brc1ccc[nH]1.c1ccoc1 >> BrC1=C[C@@H]2[C@H](N1)[C@H]1C=C[C@@H]2O1  +32 ± 3
Brc1ccc[nH]1.c1ccoc1 >> BrC1=NC=C[C@@H]1[C@H]1C=COC1  +31 ± 3
Brc1ccc[nH]1.c1ccoc1 >> BrC1=NC=C[C@@H]1[C@H]1CC=CO1  +20 ± 3
Brc1ccc[nH]1.c1ccoc1 >> BrC1(c2ccco2)C=CCN1  -30 ± 3
Brc1ccc[nH]1.c1ccoc1 >> Brc1cc(C2C=CCO2)c[nH]1  -16 ± 3
Brc1ccc[nH]1.c1ccoc1 >> BrC1(c2ccoc2)C=CCN1  -30 ± 3
C=C1NC=C(C)S1 >> C=C=N/C=C(/C)S  +100 ± 2
C=C1NC=C(C)S1 >> C=C1[N-]CC(C)=[S+]1  +190 ± 9
C=C1NC=C(C)S1 >> C=C=NCC(C)=S  +114 ± 2
C=C1NC=C(C)S1 >> C=C1[N-]C=C(C)[SH+]1  +195 ± 2
C=C1NC=C(C)S1 >> C=C1S[C@@]2(C)N[C@@H]12  +129 ± 2
CCC(=O)C(O)(S)NC >> CCC(=O)C(=S)NC.O  -22 ± 3
CCC(=O)C(O)(S)NC >> CC[C@@]1(O)S[C@@]1(O)NC  +37 ± 3
CCC(=O)C(O)(S)NC >> CCC(=O)C(O)([S-])[NH2+]C  +29 ± 3
CCC(=O)C(O)(S)NC >> CCC(=O)C(=O)S.CN  +40 ± 3
CCC(=O)C(O)(S)NC >> CC[C@@]1(O)O[C@@]1(S)NC  +79 ± 3
CCC(=O)C(O)(S)NC >> C=N.CC/C(O)=C(\O)S  +141 ± 3
CCC(=O)C(O)(S)NC >> CCC(=O)/C(S)=N\C.O  +67 ± 3
CC(C)=C(Cl)C#CNCO >> C=O.CC(C)=C(Cl)C=C=N  +29 ± 3
CC(C)=C(Cl)C#CNCO >> C=O.CC(C)=C(Cl)C#CN  +75 ± 3
CC(C)=C(Cl)C#CNCO >> CC(C)C(Cl)=C=C=NCO  +17 ± 3
CC(C)=C(Cl)C#CNCO >> CC(C)=C(Cl)C=C=NCO  -43 ± 3
C=C(N)C(N)(P)/C(N)=C/C >> C=C(N)C(=N)/C(N)=C/C.P  +56 ± 3
C=C(N)C(N)(P)/C(N)=C/C >> C/C=C(\N)C(N)(P)C(C)=N  -10 ± 3
C=C(N)C(N)(P)/C(N)=C/C >> C=C1N[C@@H](C)[C@H](N)[C@]1(N)P  -45 ± 3
C=C(N)C(N)(P)/C(N)=C/C >> C/C=C(\N)C(N)=P.C=CN  +55 ± 3